Calculated barriers (electronic energies, gas phase; closed-shell steps only)

Start: CN=C=C(OCO)C(C)(C)Cl
  C=O.CN=C=C(O)C(C)(C)Cl   activation energy 50.8 ± 0.8 kcal/mol  (loss of formaldehyde)
  C/N=C(/CO)C(=O)C(C)(C)Cl   activation energy 64.2 ± 0.8 kcal/mol  ([1,3] shift of a group)
  C=NC#CC(C)(C)Cl.OCO   activation energy 72.3 ± 0.8 kcal/mol

---

Start: C[C@@H]1C=C[C@H]2CN1CP[C@@H]2C
  C=NCPC(C)/C=C/C=C/C   activation energy 68.1 ± 0.8 kcal/mol
  C[C-]1C=CC2C[NH+]1CPC2C   activation energy 73.4 ± 0.8 kcal/mol  ([1,2] hydrogen shift)
  C.C[C@@H]1C=C[C@@H]2C=PCN1C2   activation energy 91.7 ± 2.2 kcal/mol  (loss of methane)
  C=CPCN1CCC=CC1C   activation energy 107.5 ± 0.9 kcal/mol

---

Start: CCSC(C)(F)CC
  C=C(CC)SCC.F   activation energy 51.7 ± 0.6 kcal/mol  (loss of hydrogen fluoride)
  C/C=C(\C)SCC.F   activation energy 53.0 ± 0.6 kcal/mol  (loss of hydrogen fluoride)
  C=C(F)CC.CCS   activation energy 70.3 ± 0.6 kcal/mol
  C/C=C(/C)F.CCS   activation energy 71.5 ± 0.6 kcal/mol
  C=C.CCC(C)(F)S   activation energy 72.6 ± 0.6 kcal/mol  (loss of ethylene)
  CCSCC(C)(C)F   activation energy 97.1 ± 0.6 kcal/mol